Isomers by computed energy, kcal/mol (gas phase, electronic energies; best shapes found; from a machine-learned potential)

CC(C)(Br)/C=C/Cl  0
CC(C)/C(Br)=C\Cl  2 ± 1
C[C@@H]1C[C@@]1(Br)CCl  9 ± 1

C[C@@H]1OC=N[C@@H]1CF  0
CC1OCN=C1CF  7 ± 1
C=NC(CF)C(C)=O  12 ± 1
C=C1OCNC1CF  14 ± 1
C=N/C(CF)=C(\C)O  18 ± 1

C[C@@H]1N[C@@H](OF)C[C@@H]1O  0
C[C@@H](C=O)N[C@H](C)OF  11 ± 1
CCNC(CC=O)OF  13 ± 1

CCC1CNCP1C  0
C=C(CC)P(C)CN  11 ± 1
C=C(CC)P(=C)(C)N  22 ± 1

CN1C(=N)OCC1(C)C  0
CCC(C)(NC)OC#N  17 ± 1
CN(C#N)C(C)(C)CO  18 ± 1
COCC(C)(C)NC#N  21 ± 1
CNC(C)(C)COC#N  30 ± 1
CN1N[C]OCC1(C)C  64 ± 1

C=C1CCCC1(C)F  0
C#CC(C)(F)CCC  31 ± 1
CCCC(C)=C=CF  34 ± 1

C/C(C=C=O)=C1/CCO1  0
C/C(=C/C=O)C1=CCO1  4 ± 1
CC1(C2=CCO2)C=C1O  48 ± 1

C[C@H]1[C@H](CF)CS[C@H]1Cl  0
CS[C@@H](Cl)[C@@H](C)/C=C/F  19 ± 1
C[C@@H](/C=C/F)[C@@H](C)SCl  21 ± 1
CS[C@]1(Cl)[C@H](CF)[C@@H]1C  26 ± 1

F/C=C1\OCO[SiH2]1  0
F/C=C1/OCO[SiH2]1  0
FC1(C=[SiH2])OCO1  51 ± 1
FC1[SiH2]C12OCO2  77 ± 1

C=C1CSN=C(C#N)S1  0
N#CC1=NS[C@@H]2C[C@@H]2S1  9 ± 1
N#CC(=S)NSC1C=C1  46 ± 1
N#CC(N=S)SC1C=C1  77 ± 2